Lowest calculated barriers found (electronic energies, gas phase; products apart; closed-shell steps only)

{"reactant": "BN1NC(N)=CC1N", "reactions_ev": [{"product": "Bn1ccc(N)n1.N", "barrier": 1.77, "reaction_energy": -0.55, "error": 0.02, "type": "loss of ammonia"}, {"product": "BN1[C@@H](C(=N)N)[C@H]1N", "barrier": 2.66, "reaction_energy": -0.02, "error": 0.09, "type": "[1,3] shift of a group"}, {"product": "BN1NC(=N)CC1N", "barrier": 2.9, "reaction_energy": -0.27, "error": 0.02, "type": "[1,3] hydrogen shift"}]}

---

{"reactant": "CN(O)C(C)(C)C=O", "reactions_ev": [{"product": "CN1OC(O)C1(C)C", "barrier": 2.12, "reaction_energy": 0.34, "error": 0.02}, {"product": "C=NC(C)(C)C=O.O", "barrier": 2.61, "reaction_energy": -0.92, "error": 0.02, "type": "loss of water"}, {"product": "C[NH+]([O-])C(C)(C)C=O", "barrier": 4.22, "reaction_energy": 0.69, "error": 0.09, "type": "[1,2] hydrogen shift"}]}

---

{"reactant": "CC1=C(C)C(C=O)=C([SiH3])C1", "reactions_ev": [{"product": "CC1=CC([SiH3])C(C=O)=C1C", "barrier": 1.19, "reaction_energy": -0.2, "error": 0.03, "type": "[1,5] hydrogen shift"}, {"product": "CC1=C(C)C2=CO[SiH2]C2C1", "barrier": 1.61, "reaction_energy": -1.2, "error": 0.03}, {"product": "CC1=C(C)/C(=C/O)C(=[SiH2])C1", "barrier": 1.79, "reaction_energy": 1.16, "error": 0.03, "type": "[1,5] hydrogen shift"}]}

---

{"reactant": "C[C@H]1C[C@](F)(CN)S1", "reactions_ev": [{"product": "CC(S)C/C(F)=C/N", "barrier": 2.76, "reaction_energy": 0.12, "error": 0.09}, {"product": "C=N.C[C@H]1C[C@@H](F)S1", "barrier": 4.7, "reaction_energy": 1.23, "error": 0.02}]}